Computed reactions, easiest found (gas phase, electronic energies; products apart; closed-shell steps only)

reactant: CC1CC=C(Br)C1
product: Br[C@]12CC[C@H](C1)C2
barrier: 75.8 ± 2.1 kcal/mol
reaction energy: 9.0 ± 0.5 kcal/mol

reactant: CC1CC=C(Br)C1
product: BrC1=CC=CC1.C
barrier: 92.7 ± 2.1 kcal/mol
reaction energy: 17.6 ± 0.5 kcal/mol